Calculated reaction energies (gas phase, no zero-point energy; products apart; closed-shell steps only; from a machine-learned potential, ±0.4 kcal/mol)

{
  "reactant": "CC[C@@H](O)[C@@H](O)[C@H](C)O",
  "reactions_kcal_mol": [
    {
      "product": "C=C[C@H](O)[C@H](O)CC.O",
      "reaction_energy": 15.8,
      "type": "loss of water"
    },
    {
      "product": "CC/C(O)=C/C(C)O.O",
      "reaction_energy": 6.3,
      "type": "loss of water"
    },
    {
      "product": "CC/C=C(\\O)C(C)O.O",
      "reaction_energy": 10.7,
      "type": "loss of water"
    },
    {
      "product": "CC[C@@H](C=O)[C@H](C)O.O",
      "reaction_energy": 4.8,
      "type": "loss of water"
    },
    {
      "product": "C/C=C/[C@@H](O)[C@H](C)O.O",
      "reaction_energy": 13.3,
      "type": "loss of water"
    },
    {
      "product": "CC.C[C@H](O)[C@H](O)C=O",
      "reaction_energy": 12.6,
      "type": "loss of ethane"
    },
    {
      "product": "CCC(O)C=O.CCO",
      "reaction_energy": 16.8,
      "type": "loss of ethanol"
    },
    {
      "product": "CC=O.CCC(O)CO",
      "reaction_energy": 16.4,
      "type": "loss of acetaldehyde"
    }
  ]
}